Isomers by computed energy, kcal/mol (gas phase, electronic energies; best shapes found; from a machine-learned potential, ±0.6 kcal/mol)

C[SiH2]CC(C)SC(C)C  0.0
C[SiH2]C(C)(C)SC(C)C  1.0
C[SiH2]C(C)CSC(C)C  2.8